Computed reactant, transition state and product (gas phase, electronic energies; from a machine-learned potential, ±1.4 kcal/mol)

C[C@@]1([C@H]2C[C@H](Cl)S2)CNO1 → C=N.CC(=O)[C@H]1C[C@H](Cl)S1 (retro-[2+2] cycloaddition)

Start (Å)
C -1.935 0.958 0.230
C -0.450 0.924 -0.041
C 0.226 -0.115 0.825
C 0.002 -1.588 0.443
C 1.461 -2.025 0.610
Cl 1.751 -2.889 2.147
S 2.042 -0.303 0.615
C -0.020 0.972 -1.504
N 0.696 2.241 -1.212
O 0.165 2.223 0.175
H -2.124 1.161 1.284
H -2.403 1.739 -0.365
H -2.390 -0.001 -0.024
H 0.004 0.093 1.871
H -0.285 -1.669 -0.606
H -0.709 -2.136 1.055
H 1.884 -2.647 -0.170
H -0.836 1.133 -2.204
H 0.622 0.162 -1.847
H 1.682 2.017 -1.079

Saddle point (Å), 41.8 kcal/mol above the start
C -1.966 0.811 0.171
C -0.462 1.007 0.016
C 0.271 -0.049 0.838
C 0.071 -1.526 0.458
C 1.537 -1.936 0.630
Cl 1.837 -2.781 2.175
S 2.090 -0.206 0.619
C -0.062 1.069 -1.472
N 1.057 1.951 -1.726
O -0.080 2.282 0.451
H -2.243 0.806 1.224
H -2.491 1.627 -0.322
H -2.280 -0.133 -0.274
H 0.056 0.133 1.891
H -0.217 -1.626 -0.589
H -0.628 -2.082 1.077
H 1.975 -2.556 -0.143
H -0.919 1.445 -2.031
H 0.172 0.076 -1.877
H 1.668 1.936 -0.909

Product (Å), -34.2 kcal/mol from the start
C -2.106 0.779 0.507
C -0.650 1.144 0.620
C 0.208 0.165 1.382
C 0.267 -1.286 0.856
C 1.786 -1.430 1.001
Cl 2.259 -2.375 2.442
S 2.010 0.365 1.175
C -0.007 0.809 -2.929
N 0.668 0.038 -2.176
O -0.190 2.154 0.139
H -2.520 0.550 1.490
H -2.655 1.597 0.052
H -2.207 -0.116 -0.106
H -0.073 0.208 2.436
H 0.002 -1.330 -0.200
H -0.308 -2.015 1.422
H 2.314 -1.865 0.162
H 0.021 1.896 -2.862
H -0.656 0.371 -3.682
H 1.226 0.590 -1.522

Changing bonds at start, saddle and product (Å; atoms numbered as listed): C2-C8 1.53, 1.54, 3.62; N9-O10 1.49, 2.48, 3.25